Reactions found by calculation (electronic energies, gas phase; relative to separate molecules; closed-shell steps only; from a machine-learned potential)

COC(=O)[C@@H:1]1SCC[C@H]2[O:2][C@H:3]21>>COC(=O)[C:1]1=[CH:3]C([OH:2])CCS1
broken C1–H4, O2–C3; formed O2–H4
Ea = 247 ± 3 kJ/mol, reaction energy -64 ± 3 kJ/mol

COC(=[O:1])[C@H:2]1[C@@H]2O[C@@H]2C[CH2:4][S:3]1>>CO/C([OH:1])=[CH:2]/[C@@H]1O[C@@H]1C[CH:4]=[S:3]
broken C2–S3, C4–H5; formed O1–H5
Ea = 261 ± 3 kJ/mol, reaction energy +155 ± 3 kJ/mol

COC(=O)[C@@H]1SCC[C@H:1]2[O:2][C@@H:3]12>>COC(=O)C1SCC[CH2:1][C:3]1=[O:2]
broken C1–O2, C3–H4; formed C1–H4
Ea = 264 ± 9 kJ/mol, reaction energy -108 ± 3 kJ/mol

COC(=O)[C@@H]1SC[CH2:1][C@@H:2]2[C@H]1[O:3]2>>COC(=O)[C@@H]1SC[CH:1]=[CH:2][C@H]1[OH:3]
broken C1–H4, C2–O3; formed O3–H4
Ea = 268 ± 3 kJ/mol, reaction energy -51 ± 3 kJ/mol

COC(=O)[C@@H]1SCC[C@H:1]2[O:2][C@@H:3]12>>COC(=O)C1SCC[C:1](=[O:2])[CH2:3]1
broken C1–H4, O2–C3; formed C3–H4
Ea = 275 ± 9 kJ/mol, reaction energy -107 ± 3 kJ/mol

COC(=[O:1])[C@@H:2]1SCC[C@H]2O[C@H]21>>CO/C([OH:1])=[C:2]1/SCC[C@H]2O[C@H]21
broken C2–H3; formed O1–H3
Ea = 305 ± 3 kJ/mol, reaction energy +80 ± 3 kJ/mol

C1SC1C[SH:3].CC1N[CH:1]=[CH:2]O1>>C[C@@H]1N[C@H:1]([S:3]C[C@@H]2CS2)[CH2:2]O1
broken S3–H4; formed C1–S3, C2–H4
Ea = 143 ± 3 kJ/mol, reaction energy -91 ± 3 kJ/mol

C1SC1C[SH:3].CC1N[CH:1]=[CH:2]O1>>C[C@@H]1N[CH2:1][C@H:2]([S:3]C[C@@H]2CS2)O1
broken S3–H4; formed C1–H4, C2–S3
Ea = 165 ± 3 kJ/mol, reaction energy -106 ± 3 kJ/mol